Calculated reaction energies (gas phase, electronic energies; reactants and products apart)

reaction, reaction energy (kJ/mol)
CC(C)C1=CC1[SiH3]>>CC(C)C=C=C[SiH3]  -95 ± 2
CC(C)C1=CC1[SiH3]>>CC(C)C#CC[SiH3]  -92 ± 2
CC(C)C1=CC1[SiH3]>>CC(C)=C1C=C1.[SiH4]  +149 ± 2
BO.CC(C)(C)C=O>>CC(C)(C)COBO  -223 ± 2
BO.CC(C)(C)C=O>>BOC(O)C(C)(C)C  -43 ± 2
BO.CC(C)(C)C=O>>CC(C)(C)C(=O)[BH2-][OH2+]  +23 ± 2
BO.CC(C)(C)C=O>>BOC=O.CC(C)C  +4 ± 2
O[C@]1(Br)CO[C@@H]2N[C@@H]21>>Br.O=C1CO[C@@H]2N[C@H]12  +41 ± 3
O[C@]1(Br)CO[C@@H]2N[C@@H]21>>OC1(Br)[CH-][NH+]=COC1  +66 ± 2
O[C@]1(Br)CO[C@@H]2N[C@@H]21>>OC[C@](O)(Br)[C@@H]1C=N1  +56 ± 2
O[C@]1(Br)CO[C@@H]2N[C@@H]21>>O=C(Br)COC1CN1  +15 ± 2
O[C@]1(Br)CO[C@@H]2N[C@@H]21>>OC1(Br)C=NCOC1  -56 ± 2
C=O.COO>>COOCO  -85 ± 1